Calculated reaction energies (gas phase, electronic energies; relative to separate molecules; ±3 kJ/mol)

reactant: C=CCN=C=S.CCO
product: C=CC/N=C(/S)OCC
reaction energy: -6 kJ/mol

reactant: C=CCN=C=S.CCO
product: CCOC(C)CN=C=S
reaction energy: -89 kJ/mol


reactant: CC(=O)OCN=C=S.[N-]=[N+]=N
product: CC(=O)OCNC(=S)N=[N+]=[N-]
reaction energy: -79 kJ/mol

reactant: CC(=O)OCN=C=S.[N-]=[N+]=N
product: CC1(OCN=C=S)NN=NO1
reaction energy: +65 kJ/mol

reactant: CC(=O)OCN=C=S.[N-]=[N+]=N
product: CC(=O)OCn1[nH]nnc1=S
reaction energy: -21 kJ/mol